Isomers by computed energy, kJ/mol (gas phase, no zero-point energy; best shapes found; machine-learned potential)

C[C@@H]1COC(C)(C)[C@H](N)P1C < CC(C)[C@H](N)P(C)[C@H](C)C=O < C=C(C)P(C)C(N)C(C)(C)O < CPC(C)COC(C)(C)C=N
0, 19 ± 3, 45 ± 3, 82 ± 3

---

C/C(Cl)=C/C(C)F < CC(F)/C=C/CCl < C=C[C@H](Cl)[C@@H](C)F < C[C@H]1[C@H](F)C[C@H]1Cl < C[C@@H](F)[C@@H]1C[C@H]1Cl
0, 15 ± 2, 16 ± 2, 21 ± 2, 42 ± 2

---

C/C(NCC=S)=C(\F)C=S < CC1(C(F)=C=S)NCCS1 < C/C(=N/CCS)C(F)=C=S < CC1(/C(F)=C/[S-])[NH+]=CCS1
0, 19 ± 3, 77 ± 3, 103 ± 9

---

NC(=S)CC(=O)Cl < C=C(N)SC(=O)Cl < N=C1COC(Cl)S1 < NC1(CCl)SC1=O < C=C(N)OC(=S)Cl
0, 63 ± 2, 98 ± 2, 107 ± 2, 143 ± 2

---

CC1C=CC(=N)OC1 < CC(C=O)CC#CN < CC1C=C=C(N)OC1
0, 142 ± 2, 185 ± 2

---

CC1=NC(C#N)CC[SiH2]1 < C=CC1C=N[SiH2]C(C)=N1 < C=CC1=NC(C)([SiH3])N=C1 < [C-]#[N+][SiH2]/C(C)=N\C=C/C < C=CC(C#N)/N=C(/C)[SiH3] < C=CC1(/N=C(/C)[SiH3])C=N1
0, 42 ± 3, 45 ± 3, 55 ± 3, 127 ± 3, 265 ± 3